Computed barriers and reaction energies (gas phase, no zero-point energy; reactants and products apart)

reactant: C#C[CH2:4][CH:2]1C(=[O:1])[CH2:3]1
product: C#C/[CH:4]=[CH:2]/C([OH:1])=[CH2:3]
bonds: broken C2–C3, C4–H5; formed O1–H5
barrier: 41.0 ± 0.3 kcal/mol
reaction energy: -20.3 ± 0.3 kcal/mol

reactant: C#C[CH2:4][CH:2]1C(=[O:1])[CH2:3]1
product: C#C/[CH:4]=[CH:2]\C([OH:1])=[CH2:3]
bonds: broken C2–C3, C4–H5; formed O1–H5
barrier: 47.9 ± 0.3 kcal/mol
reaction energy: -20.3 ± 0.3 kcal/mol

reactant: O=C1[CH:3]([CH2:2]C#[CH:1])[CH2:4]1
product: C(=[CH2:1])=[CH2:2].O=C1[CH:3]=[CH:4]1
bonds: broken C2–C3, C4–H5; formed C1–H5
barrier: 52.9 ± 0.3 kcal/mol
reaction energy: 27.7 ± 0.3 kcal/mol

reactant: C(#[CH:1])[CH2:2][CH:3]1CC1=[O:4]
product: C(=[CH:1][O:4]C1=[CH:3]C1)=[CH2:2]
bonds: broken C2–C3; formed C1–O4
barrier: 63.8 ± 0.3 kcal/mol
reaction energy: 33.3 ± 0.3 kcal/mol

reactant: C#CC[CH:1]1[CH2:2][C:3]1=O
product: C#CC[C:1](=[CH2:2])[CH:3]=O
bonds: broken C1–H4, C2–C3; formed C3–H4
barrier: 76.2 ± 0.3 kcal/mol
reaction energy: -23.9 ± 0.3 kcal/mol


reactant: CC(=O)[C@@H:1]1C=C[C@@H:2]1C
product: CC(=O)/[CH:1]=C\C=[CH:2]\C
bonds: broken C1–C2
barrier: 28.0 ± 0.3 kcal/mol
reaction energy: -14.0 ± 0.3 kcal/mol

reactant: CC(=[O:1])[C@@H:2]1C=C[C@@H]1C
product: C/C([OH:1])=[C:2]1\C=CC1C
bonds: broken C2–H3; formed O1–H3
barrier: 67.0 ± 0.4 kcal/mol
reaction energy: 8.2 ± 0.3 kcal/mol

reactant: C[C@H]1C=C[C@H]1C([CH3:1])=[O:2]
product: C[C@H]1C=C[C@H]1C(=[CH2:1])[OH:2]
bonds: broken C1–H3; formed O2–H3
barrier: 67.8 ± 0.3 kcal/mol
reaction energy: 10.4 ± 0.3 kcal/mol


reactant: CC/[C:1](Cl)=[CH:2]\Cl.O=[C:3]=[CH:4]C#CCl
product: CC[C@@:1]1(Cl)[C@@H:2](Cl)[C:3](=O)[C@H:4]1C#CCl
bonds: formed C1–C4, C2–C3
barrier: 22.7 ± 0.8 kcal/mol
reaction energy: -22.3 ± 0.8 kcal/mol

reactant: CC/[C:1](Cl)=[CH:2]\Cl.O=[C:3]=CC#[C:4]Cl
product: CC[C@@:1]1(Cl)[C@@H:2](Cl)[C:3](=O)C=C=[C:4]1Cl
bonds: formed C1–C4, C2–C3
barrier: 30.6 ± 0.8 kcal/mol
reaction energy: -25.4 ± 0.9 kcal/mol

reactant: C[CH2:1]/C(Cl)=[CH:2]\Cl.O=C=C[C:3]#[C:4]Cl
product: C/[CH:1]=C(\Cl)[CH:2](Cl)/[C:3](C=C=O)=[CH:4]/Cl
bonds: broken C1–H5; formed C2–C3, H5–C4
barrier: 35.1 ± 0.9 kcal/mol
reaction energy: -47.6 ± 0.8 kcal/mol

reactant: CC/[C:1](Cl)=[CH:2]\Cl.ClC#C[CH:4]=C=[O:3]
product: CC[C@@H:1](Cl)[C@@H:2](Cl)[O:3]C#[C:4]C#CCl
bonds: broken C4–H5; formed C1–H5, C2–O3
barrier: 47.1 ± 0.8 kcal/mol
reaction energy: 11.6 ± 0.8 kcal/mol


reactant: C/C=C(/N)[CH2:1]/C=C(/S)[CH2:2][NH2:3]
product: C/C=C(N)\[CH:1]=C\C(S)=[CH2:2].[NH3:3]
bonds: broken C1–H4, C2–N3; formed N3–H4
barrier: 48.8 ± 0.7 kcal/mol
reaction energy: 8.1 ± 0.7 kcal/mol

reactant: C/[CH:1]=C(\C/C=C(/S)CN)[NH2:2]
product: C[CH2:1]C(C/C=C(/S)CN)=[NH:2]
bonds: broken N2–H3; formed C1–H3
barrier: 65.2 ± 0.7 kcal/mol
reaction energy: -4.5 ± 0.7 kcal/mol

reactant: C/C=C(/[NH2:1])[CH2:2]/C=C(/S)CN
product: C/C=C(/[NH3+:1])[CH-:2]/C=C(/S)CN
bonds: broken C2–H3; formed N1–H3
barrier: 70.8 ± 0.7 kcal/mol
reaction energy: 42.7 ± 0.7 kcal/mol


reactant: C=C(C#N)[NH:1][P:2](CC)[OH:3]
product: C=C(C#N)/[N:1]=[P:2]/CC.[OH2:3]
bonds: broken N1–H4, P2–O3; formed O3–H4
barrier: 52.6 ± 0.6 kcal/mol
reaction energy: 39.0 ± 0.6 kcal/mol

reactant: C[CH2:4][P:3](O)[NH:2]C(C#N)=[CH2:1]
product: C/[CH:4]=[P:3]/O.N#CC([CH3:1])=[NH:2]
bonds: broken N2–P3, C4–H5; formed C1–H5
barrier: 57.3 ± 0.6 kcal/mol
reaction energy: 32.1 ± 0.6 kcal/mol

reactant: C=C(NP(CC)[OH:3])[C:1]#[N:2]
product: C=C1NP(CC)[O:3][C:1]1=[NH:2]
bonds: broken O3–H4; formed C1–O3, N2–H4
barrier: 67.8 ± 0.6 kcal/mol
reaction energy: -1.2 ± 0.6 kcal/mol


reactant: O=NC1=C[O:1][CH2:2]N=C1
product: O=N/C(C=[O:1])=C/N=[CH2:2]
bonds: broken O1–C2
barrier: 18.6 ± 0.6 kcal/mol
reaction energy: 12.0 ± 0.6 kcal/mol

reactant: C1=NCO[CH:2]=C1N=[O:1]
product: C1=NCO[CH:2]2C1=N[O:1]2
bonds: formed O1–C2
barrier: 26.7 ± 0.6 kcal/mol
reaction energy: 14.8 ± 0.6 kcal/mol

reactant: O=NC1=[CH:1]O[CH2:2]N=C1
product: O=NC1=CN=[CH:2]O[CH2:1]1
bonds: broken C2–H3; formed C1–H3
barrier: 52.0 ± 0.6 kcal/mol
reaction energy: -4.0 ± 0.6 kcal/mol

reactant: O=N[C:1]1=[CH:2]O[CH2:3]N=[CH:4]1
product: O=N[C@@H:1]1[C@H:2]2O[CH:3]=N[C@@H:4]12
bonds: broken C3–H5; formed C1–H5, C2–C4
barrier: 56.8 ± 0.6 kcal/mol
reaction energy: 9.8 ± 0.6 kcal/mol